Calculated reactions (electronic energies, gas phase; products apart; closed-shell steps only; ±0.5 kcal/mol)

COc1ccc([C@H:1](O)[C@@H:2](C)[OH:3])cc1 → COc1ccc(/[C:1](O)=[CH:2]/C)cc1.[OH2:3] (loss of water): broken C1-H4, C2-O3; formed O3-H4; activation energy 76 kcal/mol, ΔE 9 kcal/mol

COc1ccc([C@H:1]([OH:2])[C@@H:3](C)O)cc1 → COc1ccc([CH:1]=[O:2])cc1.C[CH2:3]O (loss of ethanol): broken C1-C3, O2-H4; formed C3-H4; activation energy 97 kcal/mol, ΔE 14 kcal/mol

COc1c[cH:3]c([C@H](O)[C@H](O)[CH3:1])c[cH:2]1 → COC1=C[C@@H:3]2C(=C[CH2:2]1)[C@H](O)[C@H](O)[CH2:1]2 (rearrangement): broken C1-H4; formed C1-C3, C2-H4; activation energy 101 kcal/mol, ΔE 20 kcal/mol